Loss of carbon dioxide, calculated (gas phase, electronic energies; products apart; closed-shell steps only; machine-learned potential, ±0.03 eV)

(reaction energy, barrier; eV)
- C=C=C(COC=O)SCO → C=CC(=C)SCO.O=C=O: -1.32, 2.47
- NC#CC(CF)C(=O)O → N[C]/C=C/CF.O=C=O: 0.40, 1.95
- O=C(O)CC1CC(=O)NC1=O → CC1CC(=O)NC1=O.O=C=O: -0.19, 3.40
- O=C1CC(C(=O)O)C(=O)N1 → O=C1CC=C(O)N1.O=C=O: 0.79, 1.31
- NC#CC(CF)C(=O)O → NC=C=CCF.O=C=O: -0.34, 1.85
- C=COC(=O)O[SiH2]C → C=CO[SiH2]C.O=C=O: -0.17, 1.24